Ring closure (ring of 4), calculated barrier and reaction energy (gas phase, electronic energies; closed-shell steps only; ±2 kJ/mol)

barrier, reaction energy in kJ/mol
- C=C(N)C(=C)C=S → NC1=C(C=S)CC1: 131, -29
- C=C(Cl)C(F)=S → FC1=C(Cl)CS1: 146, 32
- C=C(N)/C(Cl)=C/SS → NC1=C(Cl)C(SS)C1: 149, 16
- C=CC=C=C(C)Cl → C/C(Cl)=C1\C=CC1: 155, -20
- C=NC(=C\O)/C(O)=C(\C)Cl → C=NC1=C(O)[C@@](C)(Cl)[C@@H]1O: 162, 34
- C=CC=C=C(C)C(=C)P → C=C(P)/C(C)=C1\C=CC1: 173, 0
- C=C(S)/C(Cl)=C\C → CC1CC(S)=C1Cl: 174, 7
- C=C/C(S)=C\CC → CCC1CC=C1S: 186, 30
- C=C(C=C(C)C)NC → CNC1=CC(C)(C)C1: 193, 30
- C=C=C(C)C(N)=O → C=C1OC(N)=C1C: 194, 109
- C=C1CN(C)C(=O)C1=C → CN1CC2=C(CC2)C1=O: 233, 95
- C=CC(=S)NCC → CC[NH+]1CC=C1[S-]: 255, 147